Computed activation energies (gas phase, electronic energies; machine-learned potential, ±1.1 kcal/mol)

# C=CC(OC=N)c1ccc(C(F)(F)F)cc1

| product | barrier (kcal/mol) | kind |
|---|---|---|
| O=CNC/C=C/c1ccc(C(F)(F)F)cc1 | 37 | [3,3] sigmatropic shift |
| N=CO[C@@H]1[C@H]2C[C@]3(C(F)(F)F)C=C[C@@]21C=C3 | 71 |  |